Computed reactions, easiest found (gas phase, no zero-point energy; products apart; from a machine-learned potential, ±3 kJ/mol)

reaction, reaction energy, barrier (kJ/mol)
CN1C(O)=C=CCC1(C)Br >> CN1C(=O)C=CCC1(C)Br  -238  55
CN1C(O)=C=CCC1(C)Br >> Br.C=C1CC=C=C(O)N1C  104  117
CN1C(O)=C=CCC1(C)Br >> CNC(C)(Br)CC=C=C=O  -25  197
CN1C(O)=C=CCC1(C)Br >> C/N=C(/C)Br.C=CC#CO  117  207
CN1C(O)=C=CCC1(C)Br >> C#C/C(O)=N/C.C=C(C)Br  92  212